Ring closure (ring of 4): 12 computed examples (gas phase, electronic energies; closed-shell steps only; machine-learned potential)

barrier, reaction energy in eV
BN(C)C(N)NC | CN1[BH2-][NH+](C)C1N | 0.88 ± 0.02 | 0.33 ± 0.02
C=N/C(N=O)=C(/C)CC | C=NC1=NOC1(C)CC | 1.39 ± 0.03 | -0.25 ± 0.03
C=C(CC(=S)SCC)N=O | CCSC(=S)CC1=NOC1 | 1.60 ± 0.03 | -0.05 ± 0.03
C=N/C(Cl)=C(/C)CC | CCC1(C)CN=C1Cl | 1.83 ± 0.02 | 0.10 ± 0.02
C=N/C=C1/CO1 | C1=NCC12CO2 | 1.86 ± 0.02 | -0.10 ± 0.02
C=C/C(S)=C\CO | OCC1CC=C1S | 1.91 ± 0.02 | 0.23 ± 0.02
C=N/C(Cl)=C(\S)CC | CCC1(S)CN=C1Cl | 1.94 ± 0.02 | 0.24 ± 0.02
C=C(/C=N/C(O)F)CC | CCC1=CN(C(O)F)C1 | 2.28 ± 0.03 | 0.80 ± 0.03
CC/C=C/C(=N)N=O | CCC1C=C(N=O)N1 | 2.40 ± 0.02 | 0.78 ± 0.09
C#CC(=C)C(=N)Cl | C#CC1=C(Cl)NC1 | 2.41 ± 0.02 | 0.80 ± 0.02
C=C(C=N)C(C)F | CC(F)C1=CNC1 | 2.55 ± 0.02 | 0.95 ± 0.02
C=C1C=C(Cl)SC1 | ClC12C=C(CS1)C2 | 4.10 ± 0.02 | 3.32 ± 0.02